Easiest reactions found, calculated (gas phase, no zero-point energy; relative to separate molecules; products apart, ions in contact; closed-shell steps only)

reactant: CSC(N)SC(F)=S
product: CSC=[NH2+].FC(=S)[S-]
barrier: 27.2 ± 0.6 kcal/mol
reaction energy: +16.9 ± 0.6 kcal/mol

reactant: CSC(N)SC(F)=S
product: CSC(F)=S.NC=S
barrier: 36.9 ± 0.6 kcal/mol
reaction energy: +3.9 ± 0.6 kcal/mol

* * *

reactant: CC(Cl)C(C#N)=C(N)N
product: C/C=C(/C#N)C(=N)N.Cl
barrier: 16.4 ± 0.6 kcal/mol
reaction energy: +19.4 ± 0.6 kcal/mol

reactant: CC(Cl)C(C#N)=C(N)N
product: CC(Cl)C(=C=N)C(=N)N
barrier: 50.9 ± 0.6 kcal/mol
reaction energy: +24.9 ± 0.6 kcal/mol

reactant: CC(Cl)C(C#N)=C(N)N
product: C[C@H](Cl)[C@@H](C#N)C(=N)N
barrier: 52.0 ± 0.6 kcal/mol
reaction energy: +3.4 ± 0.6 kcal/mol

reactant: CC(Cl)C(C#N)=C(N)N
product: CC(Cl)[C-](C#N)C(=N)[NH3+]
barrier: 52.7 ± 0.6 kcal/mol
reaction energy: +34.5 ± 0.6 kcal/mol

reactant: CC(Cl)C(C#N)=C(N)N
product: C/C(Cl)=C(\C#N)C(=N)N.[H][H]
barrier: 72.4 ± 0.6 kcal/mol
reaction energy: +37.9 ± 0.6 kcal/mol

* * *

reactant: CN(B[SiH3])CF
product: C=[N+](C)[BH-](F)[SiH3]
barrier: 33.3 ± 0.4 kcal/mol
reaction energy: -13.4 ± 0.4 kcal/mol

reactant: CN(B[SiH3])CF
product: CN1B([SiH3])C1F.[H][H]
barrier: 70.3 ± 0.4 kcal/mol
reaction energy: +47.4 ± 0.4 kcal/mol

reactant: CN(B[SiH3])CF
product: CN1B[SiH2]C1F.[H][H]
barrier: 86.9 ± 0.4 kcal/mol
reaction energy: +30.5 ± 0.4 kcal/mol

* * *

reactant: CC(C)C1([SiH2]Cl)CS1
product: C=C(S[SiH2]Cl)C(C)C
barrier: 43.6 ± 0.6 kcal/mol
reaction energy: -10.2 ± 0.6 kcal/mol

reactant: CC(C)C1([SiH2]Cl)CS1
product: CC(C)/C(=C/S)[SiH2]Cl
barrier: 55.7 ± 2.1 kcal/mol
reaction energy: +6.0 ± 0.6 kcal/mol

reactant: CC(C)C1([SiH2]Cl)CS1
product: CC(C)=C(CS)[SiH2]Cl
barrier: 57.9 ± 0.6 kcal/mol
reaction energy: +4.6 ± 0.6 kcal/mol

reactant: CC(C)C1([SiH2]Cl)CS1
product: CC(C)[C@H]1CS[Si@H]1Cl
barrier: 58.4 ± 0.6 kcal/mol
reaction energy: -21.5 ± 0.6 kcal/mol

reactant: CC(C)C1([SiH2]Cl)CS1
product: CC(C)/C(=C\S)[SiH2]Cl
barrier: 62.1 ± 2.1 kcal/mol
reaction energy: +3.1 ± 0.6 kcal/mol

reactant: CC(C)C1([SiH2]Cl)CS1
product: CC(C)/C(CS)=[SiH]\Cl
barrier: 62.5 ± 0.6 kcal/mol
reaction energy: +29.6 ± 0.6 kcal/mol

* * *

reactant: CCC1=NC(=O)CO1
product: CCC(=O)/N=C1\CO1
barrier: 53.2 ± 0.6 kcal/mol
reaction energy: +40.1 ± 0.6 kcal/mol

reactant: CCC1=NC(=O)CO1
product: C/C=C1/NC(=O)CO1
barrier: 73.7 ± 0.6 kcal/mol
reaction energy: +6.5 ± 0.6 kcal/mol

reactant: CCC1=NC(=O)CO1
product: CCc1nc(O)co1
barrier: 75.8 ± 0.6 kcal/mol
reaction energy: +7.0 ± 0.6 kcal/mol

reactant: CCC1=NC(=O)CO1
product: CCc1[nH+]c([O-])co1
barrier: 80.6 ± 0.6 kcal/mol
reaction energy: +24.1 ± 0.6 kcal/mol

reactant: CCC1=NC(=O)CO1
product: O=C1COC2(CC2)N1
barrier: 81.1 ± 2.1 kcal/mol
reaction energy: +24.2 ± 0.6 kcal/mol

reactant: CCC1=NC(=O)CO1
product: OC1=NC2(CC2)OC1
barrier: 110.4 ± 0.8 kcal/mol
reaction energy: +31.0 ± 0.6 kcal/mol

* * *

reactant: C=C(CCC)C(=S)CC(C)C
product: C=C(CCC)/C(S)=C/C(C)C
barrier: 61.1 ± 0.8 kcal/mol
reaction energy: +5.2 ± 0.8 kcal/mol

* * *

reactant: C/C=N/NC.S=c1cnoo1
product: C/N=N\[C@H](C)S[C@H]1C=NOO1
barrier: 41.6 ± 0.8 kcal/mol
reaction energy: +5.7 ± 0.8 kcal/mol

reactant: C/C=N/NC.S=c1cnoo1
product: C/N=N\[C@H](C)[C@@H]1NOOC1=S
barrier: 43.4 ± 0.9 kcal/mol
reaction energy: +11.3 ± 0.8 kcal/mol

* * *

reactant: Cc1con(N)so1.ClCN1C=C1
product: C=C1OSN(N)O[C@H]1[C@@H]1CN1CCl
barrier: 21.2 ± 0.9 kcal/mol
reaction energy: -55.1 ± 0.9 kcal/mol

* * *

reactant: O=C(Br)C1(Cl)CCCO1
product: O=C(Cl)C1(Br)CCCO1
barrier: 40.5 ± 0.6 kcal/mol
reaction energy: -1.0 ± 0.6 kcal/mol

reactant: O=C(Br)C1(Cl)CCCO1
product: Cl.O=C(Br)C1=CCCO1
barrier: 42.9 ± 0.7 kcal/mol
reaction energy: +16.0 ± 0.6 kcal/mol

reactant: O=C(Br)C1(Cl)CCCO1
product: ClC1(Br)CCCO1.[C-]#[O+]
barrier: 50.3 ± 0.8 kcal/mol
reaction energy: +8.7 ± 0.6 kcal/mol

reactant: O=C(Br)C1(Cl)CCCO1
product: O=C(Br)C(=O)CCCCl
barrier: 67.4 ± 0.6 kcal/mol
reaction energy: -0.8 ± 0.6 kcal/mol

reactant: O=C(Br)C1(Cl)CCCO1
product: C=CCO/C(Cl)=C(\O)Br
barrier: 79.2 ± 0.7 kcal/mol
reaction energy: +41.3 ± 0.6 kcal/mol

reactant: O=C(Br)C1(Cl)CCCO1
product: O=C1CCCOC1(Cl)Br
barrier: 94.4 ± 0.7 kcal/mol
reaction energy: +6.8 ± 0.6 kcal/mol

* * *

reactant: C=CC(=O)C(O)OCC
product: C=CC(=O)C=O.CCO
barrier: 54.6 ± 0.4 kcal/mol
reaction energy: +18.0 ± 0.4 kcal/mol

reactant: C=CC(=O)C(O)OCC
product: CC=C=O.CCOC=O
barrier: 60.2 ± 0.4 kcal/mol
reaction energy: +4.3 ± 0.4 kcal/mol

reactant: C=CC(=O)C(O)OCC
product: C=C.CCOC=O.[C-]#[O+]
barrier: 67.0 ± 0.4 kcal/mol
reaction energy: +7.4 ± 0.4 kcal/mol

reactant: C=CC(=O)C(O)OCC
product: CCOC1OCCC1=O
barrier: 69.3 ± 0.4 kcal/mol
reaction energy: -4.6 ± 0.4 kcal/mol

reactant: C=CC(=O)C(O)OCC
product: CCO[C@H]1O[C@@H](C)C1=O
barrier: 75.0 ± 0.4 kcal/mol
reaction energy: +10.2 ± 0.4 kcal/mol

reactant: C=CC(=O)C(O)OCC
product: C=C=C(O)C(O)OCC
barrier: 79.5 ± 0.4 kcal/mol
reaction energy: +26.7 ± 0.4 kcal/mol

* * *

reactant: CC1=C(O)SC1
product: C=C(C)C(O)=S
barrier: 24.3 ± 0.4 kcal/mol
reaction energy: -15.9 ± 0.4 kcal/mol

reactant: CC1=C(O)SC1
product: C=C1CSC1=O.[H][H]
barrier: 59.9 ± 0.4 kcal/mol
reaction energy: +14.1 ± 0.4 kcal/mol

reactant: CC1=C(O)SC1
product: CC(=C=O)CS
barrier: 64.9 ± 0.5 kcal/mol
reaction energy: -3.4 ± 0.5 kcal/mol

* * *

reactant: O=C=C(O)C1=NC(=O)NC1
product: O=C/C(O)=C1\C=[NH+]C([O-])=N1
barrier: 45.7 ± 0.7 kcal/mol
reaction energy: -1.5 ± 0.7 kcal/mol

reactant: O=C=C(O)C1=NC(=O)NC1
product: N=CC(N=C=O)C(O)=C=O
barrier: 51.5 ± 0.7 kcal/mol
reaction energy: +23.1 ± 0.7 kcal/mol

reactant: O=C=C(O)C1=NC(=O)NC1
product: O=C=C(O)C1=NC(O)=NC1
barrier: 56.1 ± 0.7 kcal/mol
reaction energy: +10.1 ± 0.7 kcal/mol

reactant: O=C=C(O)C1=NC(=O)NC1
product: N=C(CN=C=O)C(O)=C=O
barrier: 90.3 ± 0.7 kcal/mol
reaction energy: +13.8 ± 0.7 kcal/mol